Calculated reaction energies (gas phase, no zero-point energy; reactants and products apart; ±3 kJ/mol)

**CN1N[C@@H](N)SS[C@H]1F**

| product | reaction energy (kJ/mol) | kind |
|---|---|---|
| CN(NC=[NH2+])C(F)S[S-] | 56 | ring opening |
| CN(NC=N)C(F)SS | 32 |  |
| CN1[N-][C@@H]([NH3+])SS[C@H]1F | 196 | [1,3] hydrogen shift |
| C[N+](=N)C(F)[S-].NC=S | 161 | retro-[4+2] cycloaddition |
| C=NC(F)SSC(N)N | -50 |  |


**C=NC#CNC.CCOC(=O)O**

| product | reaction energy (kJ/mol) | kind |
|---|---|---|
| C=NC(=C=NC)C(O)(O)OCC | -38 | addition |
| C=NC#CN(C)C(O)(O)OCC | 19 | addition |
| CCOC1(O)CN=C=C(NC)O1 | 33 | [4+2] cycloaddition |


**N#C[CH-]Oc1ccccc1**

| product | reaction energy (kJ/mol) | kind |
|---|---|---|
| N#CC([O-])c1ccccc1 | -82 | [1,2] shift of a group |
| N#CCOc1[c-]cccc1 | 62 | [1,4] hydrogen shift |
| N#C[C@@H]1OC2=C[CH-]C=C[C@H]21 | 166 | ring closure (ring of 4) |
| C#C[N-]C1C=CC=CC1=O | 166 | [3,3] sigmatropic shift |